Calculated reactions (gas phase, electronic energies; relative to separate molecules; products apart, ions in contact; closed-shell steps only; from a machine-learned potential)

N/[C:4]([SiH3])=C\[CH2:3][CH2:2][CH3:1]>>N[CH:4]([SiH3])C=[CH2:3].[CH2:1]=[CH2:2]
broken C1-H5, C2-C3; formed C4-H5
Ea = 277 ± 2 kJ/mol, energy change 144 ± 2 kJ/mol

CCC/[CH:1]=C(/[SiH3])[NH2:2]>>CCC[CH2:1]C([SiH3])=[NH:2]
broken N2-H3; formed C1-H3
Ea = 294 ± 2 kJ/mol, energy change 6 ± 2 kJ/mol

C[CH2:1][CH2:2]/C=C(/[SiH3])[NH2:3]>>C[CH3:1].[SiH3]C(C=[CH2:2])=[NH:3]
broken C1-C2, N3-H4; formed C1-H4
Ea = 301 ± 9 kJ/mol, energy change 92 ± 2 kJ/mol

CCC/C=[C:1](\[NH2:2])[SiH3:3]>>CCC/C=[CH:1]\[SiH2:3][NH2:2]
broken C1-N2, Si3-H4; formed C1-H4, N2-Si3
Ea = 309 ± 2 kJ/mol, energy change -98 ± 2 kJ/mol

CCC/[CH:1]=[C:2](\N)[SiH3:3]>>CCC[C@H:1]1[C@H:2](N)[SiH2:3]1
broken Si3-H4; formed C1-Si3, C2-H4
Ea = 327 ± 9 kJ/mol, energy change 68 ± 2 kJ/mol

* * *

CP(C)[CH:3]=[C:4]=O.OC(S)[C:1]#C[SH:2]>>CP(C)[CH2:3][C:4](=O)[C:1](=C=[S:2])C(O)S
broken S2-H5; formed C1-C4, H5-C3
Ea = 52 ± 4 kJ/mol, energy change -191 ± 4 kJ/mol

CP(C)[CH:3]=[C:4]=O.O[CH:1](S)C#[C:2]S>>CP(C)[CH2:3][C:4](=O)[C:2](S)=C=[C:1](O)S
broken C1-H5; formed C2-C4, H5-C3
Ea = 150 ± 4 kJ/mol, energy change -139 ± 4 kJ/mol

CP(C)C=[C:2]=[O:3].OC(S)C#C[SH:1]>>CP(C)/C=[C:2](/[S:1]C#CC(O)S)[OH:3]
broken S1-H4; formed S1-C2, H4-O3
Ea = 168 ± 4 kJ/mol, energy change -49 ± 4 kJ/mol

CP(C)[CH:3]=[C:4]=O.O[CH:1](S)C#[C:2]S>>CP(C)[CH:3]([C:2](S)=C=[C:1](O)S)[CH:4]=O
broken C1-H5; formed C2-C3, H5-C4
Ea = 174 ± 4 kJ/mol, energy change -104 ± 4 kJ/mol

* * *

Cl/[CH:2]=C1\CCS1.O=c1[nH][nH:1]c(=S)o1>>Cl[CH2:2]C1=[S+]CC1.O=c1[nH][n:1]c([S-])o1
broken N1-H3; formed H3-C2
Ea = 103 ± 4 kJ/mol, energy change 16 ± 4 kJ/mol

Cl/[CH:3]=C1\CCS1.O=[c:1]1[nH][nH]c(=S)[o:2]1>>O=[C:1](NNC(=S)[O-:2])[CH:3](Cl)C1=[S+]CC1
broken C1-O2; formed C1-C3
Ea = 132 ± 4 kJ/mol, energy change 26 ± 4 kJ/mol

Cl/[CH:3]=C1/SC[CH2:4]1.O=c1[nH][nH][c:1](=[S:2])o1>>O=C1NN[C@@:1]([SH:2])([C@@H:3](Cl)C2=[CH:4]CS2)O1
broken C4-H5; formed C1-C3, S2-H5
Ea = 140 ± 4 kJ/mol, energy change -23 ± 4 kJ/mol

Cl/[CH:3]=[C:4]1\CCS1.S=c1[nH][nH:2]c(=[O:1])o1>>S=c1[nH][n:2]c([O:1][C@@H:3](Cl)[C@@H:4]2CCS2)o1
broken N2-H5; formed O1-C3, H5-C4
Ea = 152 ± 4 kJ/mol, energy change -44 ± 4 kJ/mol

* * *

C1[O:1][CH:2]1[OH:3].C[S+](C)[CH2-:4]>>C([O-:1])[CH:2]=[O:3].C[S+](C)[CH3:4]
broken O1-C2, O3-H5; formed H5-C4
Ea = -25 ± 2 kJ/mol, energy change -88 ± 2 kJ/mol

C1OC1[OH:1].C[S+](C)[CH2-:2]>>C1OC1[O-:1].C[S+](C)[CH3:2]
broken O1-H3; formed H3-C2
Ea = -15 ± 2 kJ/mol, energy change -64 ± 2 kJ/mol

* * *

C(#[C:3]C1([C:2]#[CH:1])CCC1)[CH3:4]>>C(=[C:3]1C2(CCC2)[C:2]1=[CH2:1])=[CH2:4]
broken C4-H5; formed C1-H5, C2-C3
Ea = 213 ± 2 kJ/mol, energy change 53 ± 2 kJ/mol

* * *

O[C:4]1=C([O:3][CH2:2][NH2:1])CCCC1>>O[CH:4]1CCCCC1=[O:3].[NH:1]=[CH2:2]
broken N1-H5, C2-O3; formed C4-H5
Ea = 194 ± 3 kJ/mol, energy change 38 ± 3 kJ/mol

NCO[C:1]1=C([OH:2])CCCC1>>NCO[CH:1]1CCCCC1=[O:2]
broken O2-H3; formed C1-H3
Ea = 294 ± 3 kJ/mol, energy change -24 ± 3 kJ/mol

N[CH2:1][O:2][C:3]1=C(O)CCCC1>>N[CH:1]=[O:2].OC1=[CH:3]CCCC1
broken C1-H4, O2-C3; formed C3-H4
Ea = 385 ± 3 kJ/mol, energy change -27 ± 3 kJ/mol

NCOC1=[C:1]([OH:2])[CH2:3]CCC1>>NCOC(CCC[CH3:3])=[C:1]=[O:2]
broken C1-C3, O2-H4; formed C3-H4
Ea = 406 ± 3 kJ/mol, energy change 116 ± 3 kJ/mol

NCOC1=[C:1]([OH:2])[CH2:3]CCC1>>NCOC1=[C:1]=[CH:3]CCC1.[OH2:2]
broken C1-O2, C3-H4; formed O2-H4
Ea = 416 ± 3 kJ/mol, energy change 221 ± 3 kJ/mol

* * *

C=[C:1]=N[C:2](C)(CC)[N:3]=C=[CH2:4]>>C=[C:1](/N=[C:2](/C)CC)[CH2:4]C#[N:3]
broken C2-N3; formed C1-C4
Ea = 74 ± 3 kJ/mol, energy change -158 ± 3 kJ/mol

C=C=N[C:1](CC)([CH3:2])[N:3]=C=[CH2:4]>>C(#[N:3])[CH3:4].C=C=N[C:1](CC)=[CH2:2]
broken C1-N3, C2-H5; formed C4-H5
Ea = 158 ± 3 kJ/mol, energy change -27 ± 3 kJ/mol

C=C=N[C:1](C)([CH2:2]C)[N:3]=C=[CH2:4]>>C(#[N:3])[CH3:4].C=C=N/[C:1](C)=[CH:2]/C
broken C1-N3, C2-H5; formed C4-H5
Ea = 160 ± 3 kJ/mol, energy change -34 ± 3 kJ/mol

C=C=[N:3][C:2](C)(CC)N=C=[CH2:1]>>C=C=[NH:3].CC/[C:2](C)=N/C#[CH:1]
broken C1-H4, C2-N3; formed N3-H4
Ea = 244 ± 3 kJ/mol, energy change 116 ± 3 kJ/mol

C=C=NC(C)(CC)[N:1]=C=[CH2:2]>>C=C=NC(C)(CC)[NH:1]C#[CH:2]
broken C2-H3; formed N1-H3
Ea = 374 ± 3 kJ/mol, energy change 59 ± 3 kJ/mol

* * *

C[C:1](=O)[NH:2]N.PCO[OH:3]>>C[C:1](=O)[O:3]OCP.N[NH2:2]
broken C1-N2, O3-H4; formed C1-O3, N2-H4
Ea = 137 ± 3 kJ/mol, energy change 17 ± 3 kJ/mol

C[C:1](NN)=[O:2].OOC[PH2:3]>>C[CH:1](NN)[O:2][PH:3]COO
broken P3-H4; formed C1-H4, O2-P3
Ea = 261 ± 3 kJ/mol, energy change -14 ± 3 kJ/mol

NN[C:2](=O)[CH3:1].PCO[OH:3]>>NN[C:2](=O)[O:3]OCP.[CH4:1]
broken C1-C2, O3-H4; formed C1-H4, C2-O3
Ea = 336 ± 3 kJ/mol, energy change -26 ± 3 kJ/mol

* * *

C[C:3](C)(C#[C:4]N=N)[O:2][CH3:1]>>C[C:3](C)=C=[CH:4]N=N.[CH2:1]=[O:2]
broken C1-H5, O2-C3; formed C4-H5
Ea = 167 ± 3 kJ/mol, energy change 2 ± 3 kJ/mol

C[O:1][C:2](C)(C)C#[C:3]N=N>>C[O:1][C:3](=C=[C:2](C)C)N=N
broken O1-C2; formed O1-C3
Ea = 233 ± 3 kJ/mol, energy change -41 ± 3 kJ/mol

COC(C)(C)C#[C:1][N:2]=[NH:3]>>COC(C)(C)C#[CH:1].[N:2]#[N:3]
broken C1-N2, N3-H4; formed C1-H4
Ea = 247 ± 3 kJ/mol, energy change -247 ± 3 kJ/mol

COC(C)([CH3:1])[C:2]#CN=[NH:3]>>COC1(C)[CH2:1][C:2]1=C=N[NH2:3]
broken C1-H4; formed C1-C2, N3-H4
Ea = 332 ± 3 kJ/mol, energy change 17 ± 3 kJ/mol

* * *

CC1=[CH:1]C2[O:2][N:3]12>>CC1=[N:3][C@@H]2[C@H:1]1[O:2]2
broken O2-N3; formed C1-O2
Ea = 24 ± 2 kJ/mol, energy change -106 ± 2 kJ/mol

* * *

C=C=C1[SiH](OC)CN[C:1]1([OH:2])[OH:3]>>C=C=C1[SiH](OC)CN[C:1]1=[O:3].[OH2:2]
broken C1-O2, O3-H4; formed O2-H4
Ea = 138 ± 3 kJ/mol, energy change -31 ± 3 kJ/mol

C=C=C1[SiH](OC)C[NH:1][C:2]1(O)[OH:3]>>C=C=C([SiH](C[NH2:1])OC)[C:2](O)=[O:3]
broken N1-C2, O3-H4; formed N1-H4
Ea = 152 ± 3 kJ/mol, energy change -43 ± 3 kJ/mol

CO[SiH]1CN[C:3](O)([OH:4])[C:2]1=C=[CH2:1]>>CO[SiH](CN[C:3](O)=[O:4])[C:2]#C[CH3:1]
broken C2-C3, O4-H5; formed C1-H5
Ea = 174 ± 3 kJ/mol, energy change -113 ± 3 kJ/mol

C=C=C1[SiH](OC)C[NH:1][C:2]1(O)[OH:3]>>C=C=C1[SiH](OC)C[N:1]=[C:2]1O.[OH2:3]
broken N1-H4, C2-O3; formed O3-H4
Ea = 206 ± 3 kJ/mol, energy change 23 ± 3 kJ/mol

C=[C:1]=C1[SiH](OC)[CH2:2][NH:3][C:4]1(O)O>>C=[CH:1]C([SiH](OC)[CH:2]=[NH:3])=[C:4](O)O
broken C2-H5, N3-C4; formed C1-H5
Ea = 293 ± 3 kJ/mol, energy change -2 ± 3 kJ/mol

* * *

C=NC[CH:1]([NH:2][OH:3])[S:4]C>>C=NC[CH:1]([NH:2][S:4]C)[OH:3]
broken C1-S4, N2-O3; formed C1-O3, N2-S4
Ea = 242 ± 2 kJ/mol, energy change -124 ± 2 kJ/mol

C=NC[CH:1]([NH:2]O)[S:3]C>>C=NC/[CH:1]=[N:2]/O.C[SH:3]
broken C1-S3, N2-H4; formed S3-H4
Ea = 242 ± 2 kJ/mol, energy change 45 ± 2 kJ/mol

C=NC[CH:1](SC)[NH:2][OH:3]>>C=NC[C:1](SC)=[NH:2].[OH2:3]
broken C1-H4, N2-O3; formed O3-H4
Ea = 249 ± 2 kJ/mol, energy change -131 ± 2 kJ/mol

C=NCC(SC)[NH:1][OH:2]>>C=NCC(SC)[NH2+:1][O-:2]
broken O2-H3; formed N1-H3
Ea = 306 ± 3 kJ/mol, energy change 72 ± 2 kJ/mol